Computed reactions, easiest found (electronic energies, gas phase; products apart; machine-learned potential)

CCC(=O)SC#CCN
1. CC=C=O.NCC=C=S; ΔE = 20.5 ± 0.6 kcal/mol, Ea = 51.5 ± 0.6 kcal/mol
2. C/C=C(/O)SC#CCN; ΔE = 16.5 ± 0.6 kcal/mol, Ea = 72.8 ± 0.6 kcal/mol  ([1,3] hydrogen shift)
3. CCC(=O)S/C=C1\CN1; ΔE = 5.0 ± 0.6 kcal/mol, Ea = 88.8 ± 0.7 kcal/mol

* * *

C#CC(=C=S)OC(=O)F
1. C#CC#CSOC(=O)F; ΔE = 14.3 ± 0.7 kcal/mol, Ea = 42.5 ± 0.6 kcal/mol  ([3,3] sigmatropic shift)
2. O=C(F)OC=C=C=C=S; ΔE = -4.2 ± 0.6 kcal/mol, Ea = 44.2 ± 0.6 kcal/mol  ([3,3] sigmatropic shift)
3. C#CC(=O)C(=S)C(=O)F; ΔE = -9.0 ± 0.6 kcal/mol, Ea = 54.6 ± 2.1 kcal/mol  ([1,3] shift of a group)
4. O=C(F)OC1=CC1=C=S; ΔE = 24.6 ± 0.6 kcal/mol, Ea = 65.3 ± 2.2 kcal/mol
5. FC12OC=C1C(=C=S)O2; ΔE = 60.8 ± 0.6 kcal/mol, Ea = 91.8 ± 0.7 kcal/mol